Retro-[2+2] cycloaddition, calculated reaction energy (electronic energies, gas phase; products apart; closed-shell steps only; ±0.6 kcal/mol)

(reaction energy; kcal/mol)
C[SiH2][C@]1(O)CO[C@H]1C | C/C=C(\O)[SiH2]C.C=O | 6.0
CC#C[C@H]1N[C@@H](O)O1 | CC#CC=O.N=CO | -2.3
CC1(C(=O)C=N)OCO1 | C=O.CC(=O)C(=O)C=N | -2.4
C[C@]1(O)C[C@@H](F)O1 | C=CF.CC(=O)O | 1.1
C[C@H]1O[C@](C)(Cl)P1S | C/C(Cl)=P\S.CC=O | 15.2
O=C(O)C1(Br)C=CO1 | C#C.O=C(O)C(=O)Br | 10.2
CCCC1(COC)CCO1 | C=C(CCC)COC.C=O | 14.0
C[C@H]1N=C([C@H](F)C#CF)N1 | CC=N.N#CC(F)C#CF | 4.6
CC1(F)COC1=O | C=C(C)F.O=C=O | -18.6
O=C(CC1CCC1)NO | C=C.C=CCC(=O)NO | 22.9
C[C@H]1C[C@@](C)(C=O)S1 | C=CC.CC(=S)C=O | 27.2
CC1(F)COC1=O | C=O.CC(F)=C=O | 48.8